Calculated relative energies of isomers, kcal/mol (gas phase, no zero-point energy; best shapes found; from a machine-learned potential, ±0.6 kcal/mol)

CC(C)=NN=C=N < C=C(C)/N=N\C=N < C=C(C)/N=N/[C]N < CC(C)=NN1C=N1
0.0, 21.4, 31.9, 49.0

CCC1(C(C)=N)CS1 < C/C=C1/CSC1(C)N < C/C=C(/CS)C(C)=N < C=C/C(CS)=C(/C)N
0.0, 5.3, 5.4, 6.0

CCC1COC(Cl)=CO1 < CC/C=C/OC(Cl)C=O < C/C=C/COC(Cl)C=O
0.0, 7.0, 7.1

C[C@H]1C=COC[C@]1(C)O < CC1=COC[C@@H](O)[C@@H]1C < C/C=C\COCC(C)=O < C[C@H]1[C@H]2COC[C@]1(C)O2 < C/C=C(/C)COCC=O
0.0, 1.4, 16.4, 17.3, 20.0

CCOC#C/C(Cl)=N/C < CCOC(Cl)=C=C=NC < CNC(Cl)=C=C1OC1C
0.0, 1.9, 8.9

C#CCCC(=O)C(=O)COC(C)=O < CC(=O)OCC1(O)C=C=CCC1=O < C#CCCC(=O)C(=O)COC(=C)O
0.0, 12.3, 28.3

N[C@H]1NC=CC[C@H]1S < N=CC(S)C/C=C\N < N=CCCC(S)C=N < NCN/C=C\CC=S < C/C=C\NC(N)C=S
0.0, 14.8, 15.2, 23.6, 24.6

O=C(C[SiH3])c1ccco1 < C=C1CC(=O)C(=O)C[SiH2]1 < C#CCC1O[SiH2]CC1=O < C#CCC(=O)C(=O)C[SiH3] < O=C(C[SiH3])C1C=C=CO1
0.0, 1.5, 2.9, 36.1, 75.3

CC1=NCCC1(Cl)CCF < CC1=NCCC1(CF)CCl < C=C1NCCC1(CF)CCl
0.0, 0.8, 8.1

N#CCCNC[NH3+] < N=C1CC[NH2+]C1N < N=C1CC[NH2+]CN1 < N#CCC[NH2+]CN
0.0, 1.3, 2.6, 5.7